Isomers, calculated energies in kJ/mol (gas phase, no zero-point energy; best shapes found; from a machine-learned potential, ±2 kJ/mol)

O=C1NCN=C1C=S < O=C1NC=[NH+]/C1=C/[S-] < O=C1NCNC1=C=S < C=NC(=C=S)C(N)=O < N=CNC(=C=S)C=O < OC1=NCNC1=C=S < O=C=NCNC=C=S < [O-]C1=NC[NH2+]C1=C=S
0, 4, 51, 64, 86, 88, 96, 212